Lowest calculated barriers found (gas phase, no zero-point energy; products apart; closed-shell steps only)

From FC(=S)CC1CN1
  NC/C=C\C(F)=S   barrier 2.24 ± 0.02 eV; energy change -0.47 ± 0.02 eV
  C1=NC1.C=C(F)S   barrier 2.26 ± 0.02 eV; energy change 1.88 ± 0.02 eV
  F/C(S)=C\C1CN1   barrier 2.73 ± 0.02 eV; energy change 0.37 ± 0.02 eV  ([1,3] hydrogen shift)
  F.S=C=CC1CN1   barrier 2.74 ± 0.02 eV; energy change 0.91 ± 0.02 eV  (loss of hydrogen fluoride)
  C/N=C/CC(F)=S   barrier 2.86 ± 0.02 eV; energy change -0.47 ± 0.02 eV
  F.S=C1CC2CN12   barrier 3.06 ± 0.02 eV; energy change 0.89 ± 0.02 eV  (loss of hydrogen fluoride)
  C1=CN1.C=C(F)S   barrier 3.68 ± 0.02 eV; energy change 3.33 ± 0.02 eV
  C1=NC1.CC(F)=S   barrier 4.43 ± 0.03 eV; energy change 1.34 ± 0.02 eV
From C[C@@H]1CCC[C@@]1(O)SN
  CC1CCCC1=O.NS   barrier 2.28 ± 0.03 eV; energy change 0.56 ± 0.03 eV
  CC1=C(O)CCC1.NS   barrier 2.52 ± 0.03 eV; energy change 1.01 ± 0.03 eV
  CCCCCC(=O)SN   barrier 3.69 ± 0.03 eV; energy change -0.08 ± 0.03 eV
  C[C@@]1(O)CCC[C@@H]1SN   barrier 3.96 ± 0.03 eV; energy change 0.07 ± 0.03 eV
From CC(P)C1=[S+][BH2-]1
  BS[C@@H]1P[C@@H]1C   barrier 1.27 ± 0.02 eV; energy change -0.64 ± 0.02 eV
  C[C@@H](P)[C@@H]1BS1   barrier 1.33 ± 0.02 eV; energy change -0.67 ± 0.02 eV  ([1,2] hydrogen shift)
  C/C=C1/[BH2-][S+]1P   barrier 1.73 ± 0.02 eV; energy change -0.10 ± 0.02 eV  ([1,3] shift of a group)
  CC(P)C1=[BH-][SH+]1   barrier 2.22 ± 0.09 eV; energy change 0.60 ± 0.02 eV  ([1,3] hydrogen shift)
  B/C(S)=C(/C)P   barrier 2.83 ± 0.02 eV; energy change 0.19 ± 0.02 eV
From C[BH-](C)[SH+]CS
  C.CBSCS   barrier 1.15 ± 0.02 eV; energy change -0.70 ± 0.02 eV  (loss of methane)
  CB(C)SCS.[H][H]   barrier 2.90 ± 0.02 eV; energy change -0.46 ± 0.02 eV  (loss of hydrogen)
  C=[B-](C)[SH+]CS.[H][H]   barrier 3.77 ± 0.02 eV; energy change 1.84 ± 0.02 eV  (loss of hydrogen)
From C#C[C@@H]1C[C@@H]2[C@@H](C)[C@@H]21
  C=C=CCC1C=C1C   barrier 2.85 ± 0.01 eV; energy change 0.75 ± 0.01 eV
From C/C=N/C(=C=CN)CC
  CCC1=NC(C)/C1=C/N   barrier 1.26 ± 0.03 eV; energy change -0.54 ± 0.03 eV  (ring closure (ring of 4))
  CC#N.CCC#CCN   barrier 2.04 ± 0.03 eV; energy change 0.14 ± 0.03 eV
  C/C=N/C(=C/C=N)CC   barrier 2.12 ± 0.03 eV; energy change -0.83 ± 0.03 eV  ([1,3] hydrogen shift)
  C=C/N=C(\C=C\N)CC   barrier 2.46 ± 0.03 eV; energy change -0.73 ± 0.03 eV  ([1,5] hydrogen shift)
  CCC1=C(C=N)N1CC   barrier 2.61 ± 0.03 eV; energy change 1.50 ± 0.03 eV
  C/C=N/C#CCN.C=C   barrier 2.76 ± 0.03 eV; energy change 1.47 ± 0.03 eV  (loss of ethylene)